Reactions found by calculation (gas phase, no zero-point energy; relative to separate molecules; products apart, ions in contact)

C#CC(=N)[CH3:1].C[S+](C)[CH2-:2]>>C#CC([NH-])=[CH2:1].C[S+](C)[CH3:2]
broken C1-H3; formed H3-C2
activation energy 0.87 ± 0.03 eV, energy change 0.18 ± 0.03 eV

CC(=N)C#[CH:1].C[S+](C)[CH2-:2]>>CC([NH-])=C=[CH:1][CH2:2][S+](C)C
formed C1-C2
activation energy 0.92 ± 0.03 eV, energy change -0.58 ± 0.03 eV

CC(C#[CH:2])=[NH:1].[CH2-][S+](C)[CH3:3]>>[CH2-][S+](C)[CH2:3][CH:2]=C=C(C)[NH2:1]
broken C3-H4; formed N1-H4, C2-C3
activation energy 2.34 ± 0.04 eV, energy change -0.93 ± 0.03 eV

C[C@]1(CCl)C[N:1](C)[C@@H:2]([NH2:3])C1>>CC(CCl)(C[NH:1]C)C[CH:2]=[NH:3]
broken N1-C2, N3-H4; formed N1-H4
activation energy 2.24 ± 0.03 eV, energy change 0.62 ± 0.03 eV

CN1C[C@](C)(CCl)[CH2:1][C@@H:2]1[NH2:3]>>CN(CC(C)(CCl)[CH3:1])[CH:2]=[NH:3]
broken C1-C2, N3-H4; formed C1-H4
activation energy 3.29 ± 0.03 eV, energy change 0.20 ± 0.03 eV

CN1C[C@@:1](CCl)([CH3:2])[CH2:3][C@@H]1N>>CN(C[C:1](CCl)=[CH2:2])C(N)[CH3:3]
broken C1-C3, C2-H4; formed C3-H4
activation energy 4.92 ± 0.03 eV, energy change 0.93 ± 0.03 eV

CCC(/C(N)=C(/F)[CH3:2])=[NH:1]>>CC/C(=C(\N)C(F)=[CH2:2])[NH2:1]
broken C2-H3; formed N1-H3
activation energy 1.97 ± 0.03 eV, energy change 0.26 ± 0.03 eV

CCC(=N)/C(N)=[C:1](\[CH3:2])[F:3]>>CCC(=N)C(N)=[C:1]=[CH2:2].[FH:3]
broken C1-F3, C2-H4; formed F3-H4
activation energy 2.95 ± 0.03 eV, energy change 1.15 ± 0.03 eV

C/C(F)=C(/N)[C:2]([CH2:1]C)=[NH:3]>>C/C(F)=C(/N)[C:2]#[N:3].C[CH3:1]
broken C1-C2, N3-H4; formed C1-H4
activation energy 4.60 ± 0.09 eV, energy change 0.30 ± 0.03 eV